Isomers by computed energy, kcal/mol (gas phase, no zero-point energy; best shapes found; ±0.6 kcal/mol)

O=P(O)(O)O/C=C\S  0.0
O=P(O)(O)S/C=C\O  7.2
O[P+](O)(O)O/C=C\[S-]  14.9
O=P([O-])([OH2+])O/C=C\S  32.0